Calculated relative energies of isomers, kcal/mol (electronic energies, gas phase; best shapes found; ±0.6 kcal/mol)

C=C1CCC(C)CC=N1 < C=C=N[C@H]1CC[C@H](C)C1 < C=C=NCCC(C)C=C < C=C=NC[C@H]1CC[C@H]1C
0.0, 10.0, 28.8, 31.1

C[C@H]1CCO[Si@H](O)O1 < C=CC(C)O[SiH](O)O < C/C=C/CO[SiH](O)O < C=CCCO[SiH](O)O < C/C=C\CO[SiH](O)O
0.0, 7.7, 9.3, 9.5, 10.8

COC(C)(S)C(C)C < COC(C)(C)C(C)S < COC(C)(C)CCS
0.0, 0.8, 1.1

O=C(O)CCC(=O)Cl < O=C1CCC(O)(Cl)O1 < O=C(Cl)CC=C(O)O < OC1(O)CC=C(Cl)O1 < OC1=CCC(O)(Cl)O1
0.0, 5.9, 26.0, 29.4, 34.4